Calculated reactions, lowest barriers found (gas phase, no zero-point energy; relative to the pair in contact; products in contact; ±0.6 kcal/mol)

reaction, barrier, reaction energy (kcal/mol)
NCB(O)O.O=N[O-] -> N.O=NOC[B-](=O)O | 51 | +22
NCB(O)O.O=N[O-] -> [O-]N(O)NCB(O)O | 57 | +41